Calculated relative energies of isomers, eV (gas phase, no zero-point energy; best shapes found; machine-learned potential, ±0.012 eV)

| isomer | energy |
|---|---|
| CC1=COC(C)C1 | 0.00 |
| C[C@H]1C=C[C@H](C)O1 | 0.11 |
| C=C1COC(C)C1 | 0.23 |
| C[C@@H]1C[C@@H]1CC=O | 0.56 |
| C[C@H]1C[C@@H]2C[C@@H]2O1 | 0.57 |
| C/C=C\[C@@H]1C[C@@H]1O | 1.01 |
| C=CC[C@@H]1C[C@@H]1O | 1.11 |
| CC(O)CC1C=C1 | 2.09 |

| isomer | energy |
|---|---|
| CC(=N)[SiH2]CN | 0.00 |
| C[SiH2]/C(C)=N/N | 0.29 |
| CC1(NN)C[SiH2]1 | 1.72 |